Computed barriers and reaction energies (gas phase, electronic energies; reactants and products apart; closed-shell steps only)

CC(=C=O)CC1=C[CH2:1][O:2]1 → CC(=C=O)CC(C=[CH2:1])=[O:2] (ring opening): broken C1–O2; activation energy 27.8 ± 0.4 kcal/mol, ΔE -26.6 ± 0.4 kcal/mol

C[C:1](C[C:3]1=C[CH2:4]O1)=[C:2]=O → C[C@:1]1([CH:2]=O)C[C@@:3]12C=[CH:4]O2 (rearrangement): broken C4–H5; formed C1–C3, C2–H5; activation energy 68.0 ± 0.5 kcal/mol, ΔE 7.0 ± 0.4 kcal/mol

CC(=C=O)C[C:1]1=[CH:2][CH2:3][O:4]1 → CC(=C=O)C[C:1]#[CH:2].[CH2:3]=[O:4] (retro-[2+2] cycloaddition): broken C1–O4, C2–C3; activation energy 76.3 ± 0.4 kcal/mol, ΔE 22.4 ± 0.4 kcal/mol


C/N=[C:1]1/CC[CH:2]1[CH2:3][Cl:4] → C/N=[C:1](/CC[CH:2]=[CH2:3])[Cl:4] (rearrangement): broken C1–C2, C3–Cl4; formed C1–Cl4; activation energy 47.9 ± 0.6 kcal/mol, ΔE -7.5 ± 0.6 kcal/mol

C/N=C1/CC[CH:1]1[CH2:2][Cl:3] → C/N=C1/CC[C:1]1=[CH2:2].[ClH:3] (loss of hydrogen chloride): broken C1–H4, C2–Cl3; formed Cl3–H4; activation energy 60.6 ± 0.6 kcal/mol, ΔE 18.2 ± 0.6 kcal/mol

C/N=[C:1]1/[CH2:2][CH2:3][CH:4]1CCl → CN=[C:1]=[CH2:2].ClC[CH:4]=[CH2:3] (retro-[2+2] cycloaddition): broken C1–C4, C2–C3; activation energy 74.8 ± 2.1 kcal/mol, ΔE 30.0 ± 0.6 kcal/mol

C/[N:1]=C1\C(CCl)C[CH2:2]1 → C[NH:1]C1=[CH:2]CC1CCl ([1,3] hydrogen shift): broken C2–H3; formed N1–H3; activation energy 82.1 ± 0.6 kcal/mol, ΔE 4.3 ± 0.6 kcal/mol


CN1C=C[NH:2][CH:1]=C1 → C[N+]1=C[CH2:1][N:2]=C[CH-]1 ([1,2] hydrogen shift): broken N2–H3; formed C1–H3; activation energy 74.9 ± 2.1 kcal/mol, ΔE 11.0 ± 0.5 kcal/mol

C[N:1]1C=C[NH:4][CH:3]=[CH:2]1 → C/[N:1]=C/C=[NH:4].[CH:2]#[CH:3] (retro-[4+2] cycloaddition): broken N1–C2, C3–N4; activation energy 77.5 ± 0.5 kcal/mol, ΔE 43.1 ± 0.5 kcal/mol


Fc1ccc([N:1]2C=C[NH:4][CH:3]=[CH:2]2)cc1 → Fc1ccc(/[N:1]=C/C=[NH:4])cc1.[CH:2]#[CH:3] (retro-[4+2] cycloaddition): broken N1–C2, C3–N4; activation energy 75.5 ± 0.9 kcal/mol, ΔE 46.9 ± 0.9 kcal/mol


NCC1(C[NH2:1])[NH:2][CH:3]1[OH:4] → NCC(C[NH2:1])([NH2:2])[CH:3]=[O:4] (rearrangement): broken N1–H5, N2–C3, O4–H6; formed N1–H6, N2–H5; activation energy 28.2 ± 0.6 kcal/mol, ΔE -14.2 ± 0.6 kcal/mol

NC[C:1]1(CN)[NH:2][CH:3]1[OH:4] → NC[C:1](CN)([CH:3]=[NH:2])[OH:4] (rearrangement): broken C1–N2, C3–O4; formed C1–O4; activation energy 64.9 ± 0.6 kcal/mol, ΔE -12.8 ± 0.6 kcal/mol

NC[C:1]1([CH2:2]N)[NH:3][CH:4]1O → NC[C:1](=[NH:3])[CH:4](O)[CH2:2]N (rearrangement): broken C1–C2, N3–C4; formed C2–C4; activation energy 70.4 ± 0.6 kcal/mol, ΔE -11.4 ± 0.6 kcal/mol

NCC1(CN)[NH:1][CH:2]1[OH:3] → NCC1(CN)[N:1]=[CH:2]1.[OH2:3] (loss of water): broken N1–H4, C2–O3; formed O3–H4; activation energy 72.1 ± 0.6 kcal/mol, ΔE 28.3 ± 0.6 kcal/mol


C1=[C:1]=[N:2]OCC1.O=N/[CH:4]=C(\O)[NH2:3] → O=N[CH:4](C(O)=[NH:3])[C:1]1=CCCO[NH:2]1 (addition): broken N3–H5; formed C1–C4, N2–H5; activation energy -3.2 ± 0.8 kcal/mol, ΔE -48.6 ± 0.9 kcal/mol